Calculated relative energies of isomers, kcal/mol (gas phase, electronic energies; best shapes found; ±0.6 kcal/mol)

CC(=O)[NH2+]CN  0.0
CO/C=[NH+]\CN  5.2
[NH3+]CNC1CO1  23.1
NC[NH2+]C1CO1  28.6

C/N=C(/CS)C(N)=S  0.0
CNC1(C(N)=S)CS1  0.4
CNC(C=S)C(N)=S  3.6
CNC1(C(=N)S)CS1  11.1
C/N=C(/CS)C(=N)S  13.9

C=C(CC)C1=CCS1  0.0
C=CCC(=C=S)CC  6.4
CCC1=C2SCC2C1  32.0

C=C(C)C1NN=CC1=O  0.0
C[C@@]12CN=N[C@@H]1C(=O)C2  7.5
C=C(C)CC(=O)C=[N+]=[N-]  8.5
CC12CC(=O)C=NN1C2  17.4

NC(=O)/C=C(\S)C(F)=S  0.0
N/C(O)=C/C(=S)C(F)=S  2.7
NC(=O)CC(=S)C(F)=S  4.3
NC(=O)[C@@H]1C(=S)[C@]1(F)S  30.5
[NH3+]C(=O)/C=C(/[S-])C(F)=S  32.6

CCC#C/C=C/C(C)C  0.0
CC=C=C=CCC(C)C  10.1
CC(C)CC=C=C1CC1  20.7

CC(=S)N(C)SO  0.0
CS/C(C)=N/SO  1.2
CS/C(C)=[NH+]/S[O-]  19.8

N[C@@]1(Br)C(=O)C[C@@H]1Cl  0.0
NC1=C(Cl)CC1(O)Br  8.1
C=C(Cl)/C(N)=C(/O)Br  9.3
N=C=C(Cl)CC(O)Br  17.1

CCCCC1CP1  0.0
CCC/C=C/CP  3.0
C=C(P)CCCC  4.2

C=NN1CNCC1C  0.0
C=NCC(C)/N=N/C  8.3
C=NCC(C)NN=C  9.1
C=CCNC/N=N/C  15.9